Lowest calculated barriers found (electronic energies, gas phase; relative to separate molecules; closed-shell steps only; ±0.9 kcal/mol)

Reactions of O=C1C=COC1.O=C1CC2CN12

| product | barrier (kcal/mol) | reaction energy (kcal/mol) |
|---|---|---|
| O=C1C[C@@H]2CN2[C@@H]2C(=O)CO[C@H]12 | 58 | -23 |
| O=C1COC[C@@H]1OC1=C[C@@H]2CN12 | 62 | 27 |
| O=C1C=CO[C@@H]1C(=O)C[C@H]1CN1 | 69 | -24 |